Substitution at carbon, calculated barrier (gas phase, no zero-point energy; relative to the pair in contact; closed-shell steps only)

barrier in kcal/mol
O=CC(F)(F)F.[Br-]>>O=CC(F)(F)Br.[F-]  74.9 ± 0.5
C=[O+]C.NCC=O>>C=O.C[NH2+]CC=O  49.2 ± 0.5
Sc1ccco1.[Br-]>>Brc1ccco1.[SH-]  56.4 ± 0.7
[Cl-].c1ccc(Oc2ccco2)cc1>>Clc1ccccc1.[O-]c1ccco1  44.5 ± 1.0
O=CCc1ccccc1.[OH-]>>OCc1ccccc1.[CH-]=O  59.6 ± 0.4
CC(C)(C)c1ccco1.[N-]=[N+]=[N-]>>CC(C)(C)N=[N+]=[N-].[c-]1ccco1  108.1 ± 0.9
CC(=O)OC=O.CC(=O)[O-]>>CC(=O)OC(C)=O.O=C[O-]  10.5 ± 0.4
C#Cc1ccco1.[Cl-]>>Clc1ccco1.[C-]#C  82.4 ± 0.6
C=C(C)C=O.[Br-]>>C=C=C[O-].CBr  69.1 ± 0.4
CS(=O)(=O)c1ccco1.[Br-]>>Brc1ccco1.CS(=O)[O-]  52.5 ± 1.1
O=C(O)Cc1ccco1.[Cl-]>>C=C([O-])O.Clc1ccco1  69.6 ± 0.7
C=[O+]C.COC=O>>C=O.C[O+](C)C=O  60.5 ± 0.3
Clc1ccco1.[Br-]>>Brc1ccco1.[Cl-]  43.2 ± 0.7
C=C[O-].O=Cc1ccc(Cl)cc1>>O=CCc1ccc(C=O)cc1.[Cl-]  10.6 ± 0.8
Clc1ccc(-c2ccco2)cc1.[F-]>>Fc1ccc(-c2ccco2)cc1.[Cl-]  13.8 ± 0.9